Calculated relative energies of isomers, eV (gas phase, no zero-point energy; best shapes found; machine-learned potential)

| isomer | energy |
|---|---|
| CN=C1C=CC=C1 | 0.00 |
| C=[NH+][c-]1cccc1 | 0.62 ± 0.09 |
| CNC1=C=CC=C1 | 2.54 ± 0.09 |
| CNC1=CC=C=C1 | 2.57 ± 0.09 |

| isomer | energy |
|---|---|
| C/N=C(/C)n1ccnc1 | 0.00 |
| C=C(NC)n1ccnc1 | 0.14 ± 0.03 |
| C/N=C(/C)C1C=NC=N1 | 0.69 ± 0.03 |
| C/N=C(/C)C1N=CC=N1 | 0.70 ± 0.03 |
| C=N/C(C)=[N+]1/[CH-]C=NC1 | 1.59 ± 0.03 |
| C=N/C(C)=[N+]1\[CH-]C=NC1 | 1.71 ± 0.03 |

| isomer | energy |
|---|---|
| C=C(C)C1(C(C)=O)CC1=C | 0.00 |
| C#CC/C(C(=C)C)=C(\C)O | 0.49 ± 0.02 |
| C#CCC1=C(C)CC1(C)O | 0.60 ± 0.02 |
| C#C[C@H]1C(=C(C)C)[C@]1(C)O | 1.12 ± 0.02 |

| isomer | energy |
|---|---|
| C[SiH2]C(C)COC=O | 0.00 |
| C[C@H]1CO[C@@H](O)C[SiH2]1 | 0.28 ± 0.02 |
| CC(CO)[SiH2]CC=O | 0.49 ± 0.02 |
| C=C(C)[SiH2]CC(O)O | 0.62 ± 0.02 |
| CC(CO)[SiH2]/C=C/O | 0.90 ± 0.02 |
| C=C[SiH2]CC(O)OC | 1.14 ± 0.02 |

| isomer | energy |
|---|---|
| O=CC1(Br)CCC(=S)C1 | 0.00 |
| O=CC1(Br)C=C(S)CC1 | 0.01 ± 0.03 |
| O=CC1(Br)CC=C(S)C1 | 0.10 ± 0.03 |
| C=C1CCC(Br)=COS1 | 1.33 ± 0.03 |

| isomer | energy |
|---|---|
| C[C@H]1CS[C@H](Cl)O1 | 0.00 |
| C[C@H]1CS[C@@H](Cl)O1 | 0.06 ± 0.02 |
| ClC1OCCCS1 | 0.15 ± 0.02 |
| C=CCSC(O)Cl | 0.65 ± 0.02 |